Loss of propene, calculated barrier and reaction energy (gas phase, electronic energies; products apart, ions in contact; closed-shell steps only)

barrier, reaction energy in kcal/mol
CC(C)P(Br)CO>>C=CC.OCPBr  55.0 ± 0.5  29.7 ± 0.5
CCCC(=O)O[O-]>>C=CC.O=[C-]OO  55.5 ± 0.3  35.8 ± 0.3
C/C=N/C(C)(O)C(C)C>>C=CC.CC/N=C(\C)O  55.6 ± 0.6  18.1 ± 0.6
C=CCN(CCl)OC(C)=O>>C=CC.CC(=O)O/N=C/Cl  55.8 ± 0.7  16.0 ± 0.7
C=C1C[C@@H](F)C[C@@H]1CCC>>C=CC.CC1=CCC(F)C1  59.5 ± 0.7  21.1 ± 0.7
C=CCC1(C)CCC1=C>>C=C1CCC1=C.C=CC  59.7 ± 0.4  24.4 ± 0.4
CC(C)C(C)(C)C#CS>>C=CC.CC(C)=C=CS  61.2 ± 0.6  22.9 ± 0.6
CC(C)C1(C#CF)CN1>>C=CC.FC=C=C1CN1  63.8 ± 0.6  24.0 ± 0.6
CONOC(C)C>>C=CC.CONO  65.4 ± 0.5  19.6 ± 0.5
C=CCC(=C)C1CO1>>C#CC1CO1.C=CC  72.0 ± 0.3  39.2 ± 0.3
C=C(C)C(N)C(=O)F>>C=CC.N=CC(=O)F  82.2 ± 2.1  24.3 ± 0.6
C/C=C/C(C)(C)CF>>C=C(C)CF.C=CC  82.7 ± 2.1  26.1 ± 0.6